Computed reactions and their energies (electronic energies, gas phase; relative to separate molecules; ±3 kJ/mol)

Reactant: CCNC(F)Cl.[PH2]#[N+]/C=C/[S-]
Product: CCN(SC/C=N\P)C(F)Cl
Reaction energy: -39 kJ/mol

Reactant: CCNC(F)Cl.[PH2]#[N+]/C=C/[S-]
Product: CCN(S/C=C/NP)C(F)Cl
Reaction energy: -58 kJ/mol